Loss of ammonia: 10 computed examples (gas phase, electronic energies; products apart; closed-shell steps only; ±0.6 kcal/mol)

(reaction energy; kcal/mol)
- CCS[C@@](N)(O)[Si@@H]1BC1 → CCSC(=O)[SiH]1BC1.N: -2.1
- NC1(O)COCSC1 → N.O=C1COCSC1: 15.6
- C[C@@]1(F)CO[C@@](N)(O)C1 → CC1(F)COC(=O)C1.N: -0.5
- C=N[C@@](C)(F)C[C@@H](N)O → C=NC(C)(F)CC=O.N: 12.2
- C[C@@]1(O)NCN[C@@H]1N → CC1(O)C=NCN1.N: 11.9
- C[C@@H]1OC[C@H](N)CN1C → CC1OCC=CN1C.N: 13.5
- CC(N)/N=C/ON → C=C/N=C/ON.N: 17.6
- CC[C@@](Cl)(C=O)[C@@H](C)N → C=CC(Cl)(C=O)CC.N: 18.6
- CC(C)CCOC(C)N → C=COCCC(C)C.N: 19.5
- CC[C@@H](N)[C@H](N)CC → C/C=C/C(N)CC.N: 14.7